Easiest reactions found, calculated (electronic energies, gas phase; reactants and products apart; machine-learned potential)

reaction, barrier, reaction energy (kJ/mol)
C=C/N=C\SC.FC1CN=NS1 >> C/[S+]=C/N=C/CN1CC(F)S[N-]1  128 ± 9  112 ± 9
CCC(=O)/N=C/O >> CCC(=O)NC=O  142 ± 2  -54 ± 2
CCC(=O)/N=C/O >> C/C=C(O)\N=C\O  297 ± 2  63 ± 2
C=C(O)SC(C)(O)S >> CC(O)=S.CC(O)=S  89 ± 2  -41 ± 2
C=C(O)SC(C)(O)S >> CC(=O)S.CC(O)=S  97 ± 2  -49 ± 2
C=C(O)SC(C)(O)S >> C=C(O)S.CC(O)=S  169 ± 2  32 ± 2
C=C(O)SC(C)(O)S >> C=C(O)SC(C)=O.S  174 ± 2  6 ± 2
C=C(O)SC(C)(O)S >> CC(=O)SC(C)(O)S  211 ± 2  -82 ± 2